Loss of hydrogen cyanide, calculated barrier and reaction energy (electronic energies, gas phase; products apart; closed-shell steps only; from a machine-learned potential)

barrier, reaction energy in kcal/mol
- C=NNC(=C)/N=N/CCO → C#N.CC(=N)/N=N/CCO: 39.4 ± 0.7, -14.7 ± 0.7
- CC#CC(C)(C)C#N → C#N.C=C(C)C#CC: 80.7 ± 0.6, 25.0 ± 0.6
- COCC(C)(N)C#CC=N → C#CC(C)(N)COC.C#N: 89.2 ± 0.7, 10.4 ± 0.7
- C=N[C@]1(C=O)C[C@@H](C)CO1 → C#N.CC1CO/C(=C/O)C1: 47.9 ± 0.7, 15.1 ± 0.7
- C=CC(=N)CC=N → C#N.C=CC(C)=N: 97.2 ± 0.7, 7.9 ± 0.5
- N=CC(CN)CO → C#N.NCCCO: 104.2 ± 2.1, 8.8 ± 0.5
- N=C[C@H](CO)[C@H](O)Br → C#N.OCCC(O)Br: 108.6 ± 2.1, 9.2 ± 0.6
- C[C@H]1CN=C[C@@](Cl)(C#N)O1 → C#N.CC1C=NC=C(Cl)O1: 63.9 ± 0.7, 20.1 ± 0.7
- CC#CC(C)(C)C#N → C#N.C=C=C=C(C)C: 78.6 ± 0.6, 35.1 ± 0.6
- COC#CC(O)C=N → C#N.COC=C=CO: 36.6 ± 0.6, -1.8 ± 0.6
- CN(C=N)C(C)(C)F → C#N.CNC(C)(C)F: 64.9 ± 0.6, 12.0 ± 0.6
- N#CCCC=C=N → C#N.C=CC=C=N: 87.1 ± 2.1, 27.5 ± 0.5